Isomers, calculated energies in kcal/mol (gas phase, no zero-point energy; best shapes found; from a machine-learned potential)

isomer,energy
C=C1OC(=O)[C@](S)(C=N)[C@H]1N,0.0
N/C=C1/CNC=C(S)C(=O)O1,3.3 ± 0.8
N[C@H]1C(=O)CN[C@H]1C(S)=C=O,9.5 ± 0.8
N/C=C1/CN2C=C(S)C2(O)O1,36.5 ± 0.8
[NH2+]=CC1CN=CC(S)=C([O-])O1,46.4 ± 0.8

isomer,energy
CC1(C(=O)NOCl)CSSN1,0.0
C/C(CSC(=O)NOCl)=N\S,10.4 ± 2.1
C/C(CSC(=O)NOCl)=[NH+]\[S-],13.5 ± 2.1
CC(CS)(N=S)C(=O)NOCl,32.9 ± 2.1
CC1(N=S)CSC1(O)[NH+]([O-])Cl,38.4 ± 2.1
CC(CS)(N=S)/C(O)=N/OCl,38.8 ± 2.1
C[C@]1(N=S)CS[C@]1(O)NOCl,46.1 ± 2.1
C[C@@]1([C@](O)([S-])NOCl)C[S+]=N1,77.3 ± 2.1

isomer,energy
C=C(CNC)C(=O)F,0.0
C=C1CNC1(F)OC,28.5 ± 0.6
CO[C@]1(F)N2C[C@]21C,43.3 ± 0.6

isomer,energy
COCC1=C(OC)C(=O)C1N,0.0
COC/C(=C\N)C(=C=O)OC,10.2 ± 0.8
COCC(C=N)C(=C=O)OC,14.2 ± 0.8
COC[C@]12N[C@H]1C(=O)[C@@H]2OC,18.1 ± 0.8
COCC1=C(OC)C(O)=C1N,43.4 ± 0.8

isomer,energy
NCSCC=O,0.0
NCOCC=S,15.0 ± 0.4
NCSC1CO1,23.3 ± 0.4

isomer,energy
C/N=C1\C=COC1,0.0
C=NC(=C)CC=O,7.6 ± 0.5
C=NC1=CCOC1,11.2 ± 0.5
C=CC(C=O)N=C,12.4 ± 0.5
C1OCC2CN=C12,28.1 ± 0.5